Retro-[2+2] cycloaddition: 10 computed examples (gas phase, no zero-point energy; products apart; closed-shell steps only; from a machine-learned potential)

(barrier, reaction energy; kcal/mol)
CCC1ONC1=O>>CCC=O.N=C=O  40.5 ± 2.1  -42.0 ± 0.5
C[C@H]1CC[Si@@]1(C)N>>C=CC.C=[Si](C)N  62.6 ± 0.5  47.3 ± 0.5
C=NSN1CCO1>>C=NSN=C.C=O  18.8 ± 2.1  -24.2 ± 0.5
C/C(P)=C\C1CNO1>>C/C(P)=C\C=O.C=N  37.9 ± 2.1  -31.7 ± 0.6
C[C@H]1[C@H]2O[C@@](F)(Cl)[C@@H]12>>CC1C=C1.O=C(F)Cl  65.5 ± 0.6  20.6 ± 0.6
OC(CF)SC1CCC1>>C=C.C=CSC(O)CF  62.7 ± 2.1  23.6 ± 0.6
O[C@H]([SiH3])[C@@]1(S)NCO1>>C=N.O=C(S)C(O)[SiH3]  35.4 ± 0.6  -6.5 ± 0.6
C=C1C=C(C(Cl)OCC)S1>>C#CC(Cl)OCC.C=C=S  100.6 ± 2.1  43.6 ± 0.7
C=C1OCC1(C)O>>C=C(C)O.C=C=O  63.0 ± 0.3  2.9 ± 0.3
NCO[SiH2]C1CCC1>>C=C.C=C[SiH2]OCN  71.0 ± 2.1  20.8 ± 0.6